Computed reactions and their energies (gas phase, electronic energies; products apart, ions in contact; closed-shell steps only)

NCCSSCC=O

| product | reaction energy (kJ/mol) |
|---|---|
| NCCS.O=CC=S | 122 ± 2 |
| [NH3+]C[CH-]SSCC=O | 150 ± 2 |
| C=S.NCCSC=O | 102 ± 3 |
| NCCSS/C=C/O | 30 ± 2 |
| NCC=S.O=CCS | 118 ± 2 |

---

FCCSSCF

| product | reaction energy (kJ/mol) |
|---|---|
| C=CSSCF.F | 54 ± 2 |
| FCC=S.FCS | 128 ± 2 |
| FC=S.FCCS | 97 ± 2 |
| C=CF.FCSS | 104 ± 2 |
| C=S.FCCSF | 181 ± 2 |

---

C=CCSSCCOC

| product | reaction energy (kJ/mol) |
|---|---|
| C=CCS(=S)CCOC | 57 ± 3 |
| C=CC=S.COCCS | 98 ± 3 |
| C=CCS.COCC=S | 127 ± 3 |
| COCC1CCCSS1 | -83 ± 3 |

---

FC(F)(F)CSSCCc1ccccc1

| product | reaction energy (kJ/mol) |
|---|---|
| F.FC(F)=CSSCCc1ccccc1 | 126 ± 4 |
| FC(F)(F)CS.S=CCc1ccccc1 | 118 ± 4 |

---

CC(=O)CCSSCC(C)C

| product | reaction energy (kJ/mol) |
|---|---|
| C=C(O)CCSSCC(C)C | 49 ± 3 |
| CC(=O)CC=S.CC(C)CS | 128 ± 3 |
| C=C(C)C.CC(=O)CCSS | 98 ± 3 |
| CC(=O)CCS.CC(C)C=S | 117 ± 3 |
| CC(=O)CCS.CC(C)=CS | 111 ± 3 |
| C.CC(C)CSSCC=C=O | 113 ± 3 |
| CCSSC(C(C)=O)C(C)C | -3 ± 3 |

---

C=CCCSSCN

| product | reaction energy (kJ/mol) |
|---|---|
| C=CCCSS.C=N | 107 ± 2 |
| C=CCC=S.NCS | 126 ± 2 |
| C=CCCS.NC=S | 52 ± 2 |

---

CC(=O)CCSSCP(C)C

| product | reaction energy (kJ/mol) |
|---|---|
| C=CC(C)=O.CP(C)C[SH]=S | 191 ± 3 |
| CC(=O)CCS.CP(C)C=S | 112 ± 3 |
| C=C(O)CCSSCP(C)C | 48 ± 3 |
| C/C(O)=C/CSSCP(C)C | 34 ± 3 |
| CC(=O)CC=S.CP(C)CS | 126 ± 3 |
| CC(=O)CCSCSP(C)C | -14 ± 3 |

---

CP(C)CSSCC(N)=O

| product | reaction energy (kJ/mol) |
|---|---|
| CP(C)CSSCC(=N)O | 51 ± 3 |
| CP(C)CS.NC(=O)C=S | 123 ± 3 |
| CP(C)C=S.NC(=O)CS | 111 ± 3 |
| CP(C)CSSC=C=O.N | 151 ± 3 |
| CSSCP(C)C.N=C=O | 68 ± 3 |

---

CN(C)CSSCC(=O)O

| product | reaction energy (kJ/mol) |
|---|---|
| CN(C)CS.O=C(O)C=S | 134 ± 3 |
| CN(C)CSSC=C(O)O | 61 ± 3 |
| CN(C)CSSC=C=O.O | 151 ± 3 |
| CSSCN(C)C.O=C=O | -25 ± 3 |

---

O=[N+]([O-])CSSCCO

| product | reaction energy (kJ/mol) |
|---|---|
| O=NCSS(=O)CCO | 44 ± 3 |
| O=NOCSSCCO | 1 ± 3 |
| [O-]/[N+](O)=C\SSCCO | 56 ± 3 |
| [O-]/[N+](O)=C/SSCCO | 57 ± 3 |
| C=S.O=[N+]=O.OCC[S-] | 309 ± 9 |

---

COc1ccc(CSSCCCl)cc1

| product | reaction energy (kJ/mol) |
|---|---|
| C=CSSCc1ccc(OC)cc1.Cl | 76 ± 4 |
| COc1ccc(C=S)cc1.SCCCl | 97 ± 4 |
| COC1=CC/C(=C/SSCCCl)C=C1 | 116 ± 4 |
| C=O.ClCCSSCc1ccccc1 | 61 ± 4 |

---

FCSSCc1ccc(Cl)cc1

| product | reaction energy (kJ/mol) |
|---|---|
| FCS.S=Cc1ccc(Cl)cc1 | 104 ± 4 |
| F[C@H]1SSCC2=C[C@H]1C(Cl)=CC2 | 147 ± 4 |
| FCSSC=C1C=CC(Cl)C=C1 | 111 ± 4 |